Calculated barriers (gas phase, no zero-point energy; relative to separate molecules)

Start: CCCC(C)(OC)PN
1. CCC/C(C)=P\N.CO; barrier 53.2 ± 0.6 kcal/mol  (loss of methanol)
2. CCC/C(C)=P/N.CO; barrier 55.4 ± 0.7 kcal/mol  (loss of methanol)
3. C=C(CCC)PN.CO; barrier 65.1 ± 0.6 kcal/mol  (loss of methanol)
4. CC/C=C(\C)PN.CO; barrier 66.2 ± 0.6 kcal/mol  (loss of methanol)
5. CCC.CO/C(C)=P\N; barrier 85.0 ± 0.6 kcal/mol
6. CCCC(C)OC.N=P; barrier 91.1 ± 0.6 kcal/mol
Start: C=CN(C)C.SCc1ccccc1
1. CN(C)[C@H]1C[C@H]2C=C[C@@H]1C(CS)=C2; barrier 36.7 ± 0.9 kcal/mol  ([4+2] cycloaddition)
2. C[NH+](C)[CH-]CC(S)c1ccccc1; barrier 56.2 ± 0.9 kcal/mol  (addition)
Start: C=CC(=C)OC.SCS
1. CO/C(C)=C/CSCS; barrier 31.9 ± 0.6 kcal/mol  (addition)
2. C=CC(C)(OC)SCS; barrier 35.2 ± 2.1 kcal/mol  (addition)
3. C/C=C(\CSCS)OC; barrier 35.8 ± 0.6 kcal/mol  (addition)
4. CO/C(C)=C\CSCS; barrier 41.1 ± 0.7 kcal/mol  (addition)
5. C=C(OC)C(C)[SH+][CH-]S; barrier 43.0 ± 0.6 kcal/mol  (addition)
6. C=CC(C)OC.S=CS; barrier 46.2 ± 2.1 kcal/mol
7. C/C=C(/CSCS)OC; barrier 47.7 ± 2.1 kcal/mol  (addition)